Computed activation energies (electronic energies, gas phase; relative to separate molecules; closed-shell steps only)

**C/[NH+]=C1\[BH2-]SCC1O**
- C/N=C1\[BH2-][SH+]CC1O: barrier 63 ± 1 kcal/mol

**C/C=C(C)\C(C)=C1/NOCO1**
- CC/C(C)=C(/C)C1=NOCO1: barrier 26 ± 1 kcal/mol
- CC1=C(C)[C@@]2(NOCO2)[C@@H]1C: barrier 43 ± 1 kcal/mol

**CC(=O)CCC(C)C**
- C=C(C)C.C=C(C)O: barrier 63 ± 1 kcal/mol
- C/C(O)=C\CC(C)C: barrier 69 ± 1 kcal/mol
- C/C(O)=C/CC(C)C: barrier 74 ± 1 kcal/mol
- CC(C)C[C@@H]1O[C@@H]1C: barrier 87 ± 2 kcal/mol
- C=C=O.CCC(C)C: barrier 90 ± 1 kcal/mol
- C.CC1CCC(=O)C1: barrier 94 ± 1 kcal/mol

**CNCC#CF.N=C1C(=S)C1O**
- CNCC1=C(F)SC2=C(N1)C2O: barrier 15 ± 1 kcal/mol
- CNC=C=C(F)[C@@]1(N)C(=S)[C@H]1O: barrier 23 ± 1 kcal/mol

**C=C=C(F)CO.CC1=CC1(C)F**
- C=C(/C(F)=C/O)[C@@H]1[C@@H](C)[C@@]1(C)F: barrier 24 ± 1 kcal/mol

**C=[N+](COc1ccccc1)[B-](F)(F)F**
- C=[N+](CC1C=CC=CC1=O)[B-](F)(F)F: barrier 34 ± 1 kcal/mol

**CCC(=O)C1=C(C)CCPC1**
- C=C1CCPC/C1=C(/O)CC: barrier 34 ± 1 kcal/mol
- C=C(C(=O)CC)C(C)CC=P: barrier 74 ± 1 kcal/mol
- C=C(C)C1(C(=O)CC)CP1C: barrier 97 ± 1 kcal/mol

**O=C(F)/N=N\C(O)=[NH+]/[O-]**
- O=C(F)N1N=C(O)NO1: barrier 9 ± 1 kcal/mol
- F.O=C1N=N/C(=[NH+]\[O-])O1: barrier 23 ± 2 kcal/mol
- OC1=NOC(O)(F)N=N1: barrier 31 ± 1 kcal/mol
- O=[NH+]C(=O)N/N=C(\[O-])F: barrier 38 ± 2 kcal/mol